[1,3] hydrogen shift: 25 computed examples (electronic energies, gas phase; closed-shell steps only)

barrier, reaction energy in kcal/mol
CCC(N)(F)CN=S → CCC(N)(F)/C=N\S: 53.8 ± 2.1, -17.9 ± 2.1
CC(C)OBNC=O → CC(C)OB/N=C/O: 50.9 ± 0.6, 16.1 ± 0.6
OB(O)COC(=S)CBr → OB(O)CO/C(S)=C\Br: 64.9 ± 0.6, 16.5 ± 0.6
CC(=O)OCC(=S)OCO → C=C(O)OCC(=S)OCO: 84.6 ± 0.7, 30.2 ± 0.7
FC(F)(F)COC(=S)C[SiH3] → FC(F)(F)CO/C(S)=C/[SiH3]: 58.9 ± 0.7, 15.3 ± 0.7
O=N[C@@H]1NC[C@@]1(O)Br → O/N=C1/NCC1(O)Br: 63.4 ± 0.6, -19.8 ± 0.6
CC(=O)CC(=S)OCS(C)(=O)=O → C/C(O)=C\C(=S)OCS(C)(=O)=O: 71.6 ± 0.8, 7.8 ± 0.8
CC(S)N(N)/C(N)=C/F → CC([S-])[NH+](N)/C(N)=C/F: 35.0 ± 0.6, 24.6 ± 0.6
CS(=O)COC(=S)CN → C[S+](O)[CH-]OC(=S)CN: 58.2 ± 0.7, 29.5 ± 0.7
COCCC(=S)OCS(C)(=O)=O → COCCC(=S)OC=S(C)(=O)O: 67.8 ± 0.8, 54.4 ± 0.8
CC(C)(C)OC(=[NH2+])CN → CC(C)(C)[OH+]/C(N)=C/N: 76.0 ± 0.7, 40.1 ± 0.7
NB1CNCCP1 → [NH3+][B-]1=PCCNC1: 63.4 ± 0.5, 34.4 ± 0.5
[SiH3]CC(=S)OCCl → [SiH3]/C=C(\S)OCCl: 57.9 ± 0.5, 14.6 ± 0.5
CO/C(C)=C\C(N)=C\Cl → CO/C(C)=[C-]\C([NH3+])=C\Cl: 76.3 ± 0.6, 72.7 ± 0.6
COCCOC(=S)C[SiH3] → COCCO/C(S)=C/[SiH3]: 60.0 ± 0.6, 17.0 ± 0.6
CC(=O)COC(=S)CC#N → CC(=O)CO/C(S)=C\C#N: 59.2 ± 0.7, 13.1 ± 0.7
COC(=O)COC(C)=S → COC(=O)/C=[O+]\C(C)[S-]: 78.9 ± 0.7, 58.7 ± 2.1
CCCOC(=S)CC → C/C=C(\S)OCCC: 65.6 ± 0.6, 16.3 ± 0.6
S=C(Cc1ccc(Cl)cc1)OCCl → S/C(=C/c1ccc(Cl)cc1)OCCl: 61.7 ± 0.9, 13.6 ± 0.9
COC(=S)CC1CO1 → CO/C(S)=C\C1CO1: 61.8 ± 0.6, 16.3 ± 0.6
COC(=S)CC(N)=O → CO/C(S)=C/C(N)=O: 57.4 ± 0.6, 8.3 ± 0.6
CS(=O)(=O)COC(=S)Cc1ccccc1 → CS(=O)(O)=COC(=S)Cc1ccccc1: 64.2 ± 1.1, 50.4 ± 1.1
OCC(=S)OCC(F)F → O/C=C(/S)OCC(F)F: 62.5 ± 0.6, 11.9 ± 0.6
CS(=O)CC(=S)OCCC#N → C[S+](O)/C=C(/[S-])OCCC#N: 42.8 ± 0.8, 12.0 ± 0.8
CS(=O)CC(=S)OCCC#N → C[S+](O)/C=C(\[S-])OCCC#N: 43.0 ± 0.8, 12.3 ± 0.8